Loss of propene, calculated (gas phase, no zero-point energy; products apart; closed-shell steps only)

barrier, reaction energy in kcal/mol
C=C(S)C(C)(Cl)C(C)C → C/C(S)=C(\C)Cl.C=CC: 57.7 ± 0.6, 21.9 ± 0.6
CCCC1(C(=O)CC)CN1 → C=CC.CC/C(O)=C1/CN1: 75.8 ± 0.7, 51.1 ± 0.7
C=NC(CO)(CP)SC(C)C → C=CC.C=NC(S)(CO)CP: 70.2 ± 0.8, 21.6 ± 0.8
CCCC=C=C(C)[SiH2]C → C#CC(C)[SiH2]C.C=CC: 60.8 ± 0.7, 29.4 ± 0.6
C/C=C/C(S)/C(Br)=C(\C)S → C/C(S)=C(/Br)C=S.C=CC: 54.5 ± 2.1, 19.0 ± 0.7
C=CC[C@@H](C)O[C@H]1CC=N1 → C=CC.C=COC1CC=N1: 63.4 ± 0.7, 24.1 ± 0.7
C/C=C/C(C)(S)C(C)C → C=CC.CC/C=C(\C)S: 59.9 ± 0.6, 24.4 ± 0.6
C=C(C)OPC → C=CC.CP=O: 80.0 ± 0.6, 11.1 ± 0.4
CC(C)N1OCSC1(C)CO → C=CC.CC1(CO)NOCS1: 70.8 ± 0.8, 22.7 ± 0.8
CC(=O)C(F)OC(C)C → C=CC.CC(=O)C(O)F: 64.9 ± 0.6, 16.6 ± 0.6